Loss of ethane, calculated barrier (gas phase, no zero-point energy; closed-shell steps only)

(barrier; kJ/mol)
CCC(S)CN=C=S>>CC.S=C=NCC=S  349 ± 2
C=C(SC)C(C)(O)CC>>C=C(SC)C(C)=O.CC  367 ± 3
CCC(C(C)C)P(N)CC>>CC.CCC(P=N)C(C)C  355 ± 3
CCC(O)CC=O>>CC.O=CCC=O  390 ± 1
CCO[C@H](C)[C@@H](O)CC>>CC.CCOC(C)C=O  388 ± 2
CCCSC(O)CC>>CC.CCCSC=O  380 ± 2
C=C(S)C(N)(CC)OCC>>C=C(S)C(=N)OCC.CC  439 ± 3
C#CC(F)(S)CC>>C#CC(F)=S.CC  347 ± 2
CCC(O)C(C)=S>>CC.CC(=S)C=O  391 ± 2
CCC(S)=C=CSN>>CC.NSC=C=C=S  327 ± 2